Calculated reactions, lowest barriers found (electronic energies, gas phase; products apart; closed-shell steps only; from a machine-learned potential)

C=C/C(S)=C/CCOC
  COCCC1CC=C1S   barrier 41.7 ± 0.6 kcal/mol   energy change 8.5 ± 0.6 kcal/mol  (ring closure (ring of 4))
  COCC[C@H]1C(=S)[C@H]1C   barrier 47.4 ± 0.6 kcal/mol   energy change 15.9 ± 0.6 kcal/mol
  C=CC(=S)CCCOC   barrier 56.8 ± 0.6 kcal/mol   energy change -0.9 ± 0.6 kcal/mol
  COCCC1CCC1=S   barrier 60.2 ± 2.1 kcal/mol   energy change 1.7 ± 0.6 kcal/mol
  C/C=C(S)\C=C\COC   barrier 70.6 ± 0.6 kcal/mol   energy change 1.1 ± 0.6 kcal/mol  ([1,5] hydrogen shift)

S=C=CC1(Br)C=N[C]S1
  S=C=C/C(Br)=C\N=C=S   barrier 11.2 ± 0.7 kcal/mol   energy change -55.7 ± 0.7 kcal/mol  (ring opening)
  S=C=C/C(Br)=C/N=C=S   barrier 13.0 ± 0.7 kcal/mol   energy change -55.1 ± 0.6 kcal/mol  (ring opening)

C[C@H](N)C(=O)[C@H]1CC=NCS1
  C[C@H](N)[C@@]1(O)[C@H]2C[C@@H]1N=CS2   barrier 56.2 ± 0.8 kcal/mol   energy change 9.6 ± 0.8 kcal/mol
  C[C@H](N)[C@]1(O)[C@H]2C=CN1CS2   barrier 60.7 ± 0.8 kcal/mol   energy change 13.1 ± 0.8 kcal/mol
  C=N/C=C\[C@@H](S)C(=O)[C@H](C)N   barrier 66.2 ± 0.8 kcal/mol   energy change 17.1 ± 0.8 kcal/mol
  C=CC(=O)C1CC=NCS1.N   barrier 67.6 ± 0.8 kcal/mol   energy change 16.8 ± 0.8 kcal/mol  (loss of ammonia)
  C=NCCC(=S)C(=O)C(C)N   barrier 70.7 ± 0.8 kcal/mol   energy change 19.7 ± 0.8 kcal/mol

C1N[C@H]2C[C@@H]1N2
  C=CCNC=N   barrier 41.5 ± 0.4 kcal/mol   energy change -15.9 ± 0.4 kcal/mol
  C=CNCC=N   barrier 48.3 ± 2.0 kcal/mol   energy change -7.2 ± 0.4 kcal/mol
  NCC1CC=N1   barrier 60.0 ± 0.4 kcal/mol   energy change -2.1 ± 0.4 kcal/mol
  NC1CC=NC1   barrier 61.4 ± 0.5 kcal/mol   energy change -25.1 ± 0.4 kcal/mol
  [CH-]1[C@H]2C[NH2+][C@@H]1N2   barrier 78.3 ± 0.4 kcal/mol   energy change 70.1 ± 0.4 kcal/mol  (hydrogen shift)
  CC1CN=CN1   barrier 91.4 ± 0.4 kcal/mol   energy change -30.4 ± 0.4 kcal/mol